[1,2] hydrogen shift: 6 computed examples (gas phase, no zero-point energy; closed-shell steps only; from a machine-learned potential, ±0.6 kcal/mol)

(barrier, reaction energy; kcal/mol)
- CNSC#CC(F)C#N → CNS[C]/C=C(/F)C#N: 66.1, +13.9
- CC1C=NN=C1 → CC1[C]NN=C1: 74.7, +27.2
- C/C=C(/C)N1C=CCC1=O → C/C=C(/C)[N+]1=CCC=C1[O-]: 52.0, +31.1
- CN1CON(C#CO)C1=O → CN1CO[N+](=C=C[O-])C1=O: 55.5, -8.5
- C=C=C1N=CCN1 → C=C=C1[N-]CC=[NH+]1: 55.0, +39.0
- CC1(Br)COCN=N1 → CC1(Br)COC=[NH+][N-]1: 49.5, +3.9